Computed reactant, transition state and product (electronic energies, gas phase; ±3 kJ/mol)

CNSC#CC(F)C#N → C=N.N#CC(F)C=C=S

14
reactant, positions in Å
C -2.10 -1.30 -0.33
N -1.14 -2.23 0.27
S 0.36 -2.33 -0.49
C 0.98 -0.76 -0.41
C 1.39 0.38 -0.35
C 1.94 1.72 -0.23
F 1.61 2.51 -1.32
C 1.43 2.38 0.99
N 1.05 2.89 1.95
H -1.75 -0.27 -0.32
H -2.27 -1.61 -1.36
H -3.03 -1.37 0.22
H -1.02 -2.06 1.26
H 3.02 1.68 -0.17

14
transition state, 127 kJ/mol above the reactant
C -1.49 -1.04 -0.26
N -0.91 -2.16 0.21
S 0.76 -2.54 -0.38
C 1.42 -1.03 -0.44
C 0.82 0.11 -0.40
C 1.21 1.53 -0.28
F 0.75 2.27 -1.35
C 0.64 2.13 0.95
N 0.18 2.56 1.92
H -0.42 -0.06 -0.32
H -1.70 -1.01 -1.32
H -2.18 -0.53 0.41
H -0.90 -2.20 1.22
H 2.29 1.62 -0.25

14
product, -17 kJ/mol relative to the reactant
C -2.72 -1.86 -0.16
N -1.79 -2.60 0.29
S 1.45 -2.16 -0.59
C 1.12 -0.66 -0.48
C 0.83 0.62 -0.37
C 1.90 1.66 -0.28
F 1.94 2.43 -1.42
C 1.67 2.56 0.87
N 1.48 3.23 1.79
H -0.21 0.93 -0.34
H -2.82 -1.74 -1.23
H -3.44 -1.33 0.47
H -1.81 -2.62 1.31
H 2.87 1.19 -0.16

Bond lengths, start to saddle to product (Å; atoms in order): C1–H10 1.09, 1.45, 3.76; N2–S3 1.68, 1.80, 3.38; C5–H10 3.21, 1.26, 1.08